Addition, calculated (gas phase, electronic energies; relative to separate molecules; closed-shell steps only; from a machine-learned potential)

barrier in kcal/mol
- F.O=S(=O)(Cl)Cc1cccs1 → O=S(O)(F)(Cl)Cc1cccs1: 36.6 ± 0.8
- C=CC1=NC1C.O=CNCF → CC1N/C1=C\CN(C=O)CF: 37.6 ± 0.8
- C=C/C=C\OC.O=S(=O)(Cl)CCl → CO/C=C\[C@H](C)[C@H](Cl)S(=O)(=O)Cl: 41.7 ± 0.8
- C=CO.O=C(O)CS(=O)(=O)Cl → O=CCS(=O)(O)(Cl)CC(=O)O: 41.8 ± 0.8
- CN.O=S(=O)(Cl)CCF → CNS(=O)(O)(Cl)CCF: 43.0 ± 0.6
- C=CO.CC(=O)NCS(=O)(=O)Cl → C=COS(=O)(O)(Cl)CNC(C)=O: 50.8 ± 0.8
- C1=CCC=C1.O=S(=O)(Cl)CC1CO1 → O=S(Cl)(=CC1CO1)OC1C=CCC1: 52.8 ± 1.0
- CC#CCS(=O)(=O)Cl.c1ccoc1 → CC#CC=S(=O)(Cl)OC1CC=CO1: 53.2 ± 0.9
- CS(=O)(=O)Cl.c1cc[nH]c1 → CS(=O)(O)(Cl)n1cccc1: 54.1 ± 0.7
- C=COC.O=S(=O)(Cl)Cc1ccc(C(F)(F)F)cc1 → COCCOS(=O)(Cl)=Cc1ccc(C(F)(F)F)cc1: 67.8 ± 1.4